Isomers by computed energy, kcal/mol (electronic energies, gas phase; best shapes found; ±0.5 kcal/mol)

isomer,energy
N/C(=N/O)NC=O,0.0
NC1=NOOCN1,60.9
N=C1NCOON1,73.4